[R]C(C)=[NH2+] ([1,3] hydrogen shift): computed barriers for 18 substituents R (electronic energies, gas phase; closed-shell steps only; lowest routes found)

R = hydroxymethyl: CC(=[NH2+])CO → C=C([NH3+])CO

R,barrier / kcal/mol,reaction energy / kcal/mol
bromo,80.4 ± 0.3,+17.4 ± 0.3
formyl,79.9 ± 0.4,+5.2 ± 0.3
tert-butyl,82.0 ± 0.5,+19.0 ± 0.5
methylthio,76.4 ± 0.4,+23.4 ± 0.3
dihydroxyboryl,82.7 ± 0.4,+11.7 ± 0.4
hydroxy,85.6 ± 0.3,+26.7 ± 0.3
dimethylphosphino,80.0 ± 0.4,+19.3 ± 0.4
mercapto,78.3 ± 0.3,+23.7 ± 0.3
chloro,80.9 ± 0.3,+17.9 ± 0.3
silyl,81.0 ± 0.3,+13.8 ± 0.3
4-chlorophenyl,77.3 ± 0.8,+21.9 ± 0.7
ethyl,82.3 ± 0.4,+18.6 ± 0.3
methoxy,85.1 ± 0.4,+26.5 ± 0.3
4-(trifluoromethyl)phenyl,77.7 ± 0.9,+20.2 ± 0.9
isopropyl,82.2 ± 0.5,+19.1 ± 0.4
cyclopropyl,80.1 ± 0.5,+20.8 ± 0.4
fluoro,83.8 ± 0.3,+21.7 ± 0.3
hydroxymethyl,86.1 ± 0.4,+17.5 ± 0.3